Loss of hydrogen bromide, calculated barrier and reaction energy (gas phase, no zero-point energy; products apart; closed-shell steps only)

(barrier, reaction energy; kJ/mol)
- NCC1(Br)COCS1 → Br.N/C=C1\COCS1: 158 ± 2, 71 ± 2
- CCC(C)/C=C(/Br)CF → Br.CCC(C)C=C=CF: 301 ± 3, 138 ± 3
- CC(O)(Br)C(C)(C)CS → Br.CC(=O)C(C)(C)CS: 111 ± 3, 33 ± 3
- CC1=C(P([SiH3])Br)C1 → Br.C=C1C/C1=P/[SiH3]: 204 ± 2, 147 ± 2
- CC(Br)(CS)CN=O → Br.C=C(CS)CN=O: 208 ± 2, 91 ± 3
- CCOC(Br)C(C)=C=N → Br.CCO/C=C(/C)C#N: 206 ± 3, -25 ± 3
- C=C1NC1(Br)SCC → Br.C=C1N=C1SCC: 126 ± 3, 65 ± 3
- OC1C=C(Br)CCC1 → Br.OC1C=C=CCC1: 354 ± 9, 257 ± 2
- CN1C(Br)CCC1(C)C → Br.C=C(C)CC/C=N/C: 211 ± 3, 151 ± 3
- CC(Br)(CS)CN=O → Br.C/C(=C/S)CN=O: 222 ± 2, 83 ± 3
- S=C/C(Br)=C\Cl → Br.S=CC#CCl: 311 ± 2, 146 ± 2
- CCC(C)(C(=O)Br)C(F)(F)S → Br.CCC1(C)C(=O)SC1(F)F: 133 ± 3, 21 ± 3